Easiest reactions found, calculated (gas phase, electronic energies; products apart; machine-learned potential, ±0.03 eV)

Reactant: CS[SiH](C)OCF
Product: C=O.CS[SiH](C)F
Barrier: 1.77 eV
Reaction energy: 0.17 eV

Reactant: CS[SiH](C)OCF
Product: C=S.C[SiH2]OCF
Barrier: 3.10 eV
Reaction energy: 2.28 eV

Reactant: CS[SiH](C)OCF
Product: C[SiH]1OCCS1.F
Barrier: 3.54 eV
Reaction energy: 0.01 eV

Reactant: CS[SiH](C)OCF
Product: C.FCO[SiH]1CS1
Barrier: 3.57 eV
Reaction energy: 1.19 eV

Reactant: CS[SiH](C)OCF
Product: CS[Si@@]1(C)O[C@@H]1F.[H][H]
Barrier: 3.86 eV
Reaction energy: 2.25 eV


Reactant: C[C@@H]1[C@@H](OC#CO)[C@@]1(N)F
Product: CC(/C=C(/N)F)C(O)=C=O
Barrier: 1.68 eV
Reaction energy: -2.30 eV

Reactant: C[C@@H]1[C@@H](OC#CO)[C@@]1(N)F
Product: C/C=C/C(N)(F)OC#CO
Barrier: 1.73 eV
Reaction energy: -0.85 eV

Reactant: C[C@@H]1[C@@H](OC#CO)[C@@]1(N)F
Product: CC1=CC1(N)F.O=C=CO
Barrier: 1.79 eV
Reaction energy: 0.03 eV

Reactant: C[C@@H]1[C@@H](OC#CO)[C@@]1(N)F
Product: C[C@H]1C(=N)[C@@H]1OC#CO.F
Barrier: 2.60 eV
Reaction energy: 1.12 eV

Reactant: C[C@@H]1[C@@H](OC#CO)[C@@]1(N)F
Product: CC1=C(N)C1OC#CO.F
Barrier: 2.74 eV
Reaction energy: 1.07 eV

Reactant: C[C@@H]1[C@@H](OC#CO)[C@@]1(N)F
Product: CC(COC#CO)C(=N)F
Barrier: 2.75 eV
Reaction energy: -0.91 eV